Calculated reactions, lowest barriers found (gas phase, electronic energies; products apart; closed-shell steps only; machine-learned potential)

C#CC/N=C/C=C/c1ccncc1

| product | reaction energy (kcal/mol) | barrier (kcal/mol) |
|---|---|---|
| C1=CN2CC2=CC1c1ccncc1 | +0.3 ± 0.9 | 46.1 ± 0.9 |
| C#CC(/C=C\N=C)c1ccncc1 | +4.7 ± 0.9 | 77.3 ± 2.2 |

---

OC/C=C\C=N\B(O)O

| product | reaction energy (kcal/mol) | barrier (kcal/mol) |
|---|---|---|
| OB(O)NC1C=CCO1 | -15.8 ± 0.6 | 44.7 ± 0.6 |
| OCC=C=CNB(O)O | +9.2 ± 0.6 | 71.5 ± 0.6 |
| OB(O)/N=C/CC1CO1 | +14.2 ± 0.6 | 73.8 ± 0.7 |
| C=C/C=C\N(O)B(O)O | +28.3 ± 0.6 | 81.2 ± 2.1 |
| C=CC=C=NB(O)O.O | +13.6 ± 0.6 | 84.0 ± 2.1 |

---

CS(=O)/N=C/C=C/C(C)(C)C

| product | reaction energy (kcal/mol) | barrier (kcal/mol) |
|---|---|---|
| [CH2-][S+](O)/N=C/C=C/C(C)(C)C | +37.2 ± 0.8 | 58.0 ± 0.8 |

---

CC(=O)C/C=C\C=N/C(F)F

| product | reaction energy (kcal/mol) | barrier (kcal/mol) |
|---|---|---|
| CC(=O)CC/C=C\N=C(F)F | -4.4 ± 0.8 | 43.0 ± 0.8 |
| CC(=O)CC(F)/C=C\N=C\F | +1.0 ± 0.8 | 45.5 ± 0.8 |

---

C=CC/N=C\C=C\Br

| product | reaction energy (kcal/mol) | barrier (kcal/mol) |
|---|---|---|
| C=C/C=N\C=C/CBr | -7.3 ± 0.6 | 33.0 ± 0.6 |
| Br[C@@H]1C=CN2C[C@H]2C1 | -9.7 ± 0.6 | 37.2 ± 0.6 |
| C=C/C=N\[C@@H]1C[C@H]1Br | +3.5 ± 0.6 | 53.7 ± 0.6 |
| CC1CN1C=C=CBr | +25.4 ± 0.6 | 54.7 ± 0.6 |
| C#C.C=NC/C=C/Br | +42.4 ± 0.6 | 74.5 ± 0.6 |
| Br/C=C/C1CCC=N1 | -21.5 ± 0.6 | 82.7 ± 2.1 |

---

N=C/C=C/Oc1ccccc1

| product | reaction energy (kcal/mol) | barrier (kcal/mol) |
|---|---|---|
| C#N.C=COc1ccccc1 | +13.3 ± 0.8 | 77.4 ± 0.8 |
| C#CC=N.O=C1C=CC=CC1 | +52.0 ± 0.8 | 77.9 ± 0.8 |
| O=C/C=C\Nc1ccccc1 | -20.9 ± 0.8 | 94.2 ± 0.8 |

---

OB(O)/N=C/C=C/CCl

| product | reaction energy (kcal/mol) | barrier (kcal/mol) |
|---|---|---|
| OB(O)N1C=CC1CCl | +9.1 ± 0.6 | 49.3 ± 0.6 |
| OB(O)/N=C/[C@@H]1C[C@H]1Cl | +8.7 ± 0.6 | 60.7 ± 2.1 |
| OB(O)NC=C=CCCl | +9.3 ± 0.6 | 66.0 ± 0.6 |
| N#C/C=C/CCl.OBO | +28.9 ± 0.6 | 66.8 ± 0.6 |
| OB(O)N/C=C\C=C/Cl | -8.1 ± 0.6 | 67.5 ± 0.6 |
| C=CC=C=NB(O)O.Cl | +20.4 ± 0.6 | 71.0 ± 0.6 |
| OB(O)N/C=C/C=C/Cl | -8.7 ± 0.6 | 77.2 ± 0.7 |

---

C#CC/C=C/C=N/[Si](C)(C)C

| product | reaction energy (kcal/mol) | barrier (kcal/mol) |
|---|---|---|
| C[Si](C)(C)/N=C/C1C=CC=C1 | -31.5 ± 0.8 | 68.1 ± 0.8 |